Isomers by computed energy, kJ/mol (gas phase, electronic energies; best shapes found; ±3 kJ/mol)

CNC(=O)CCPC < CPCCC(=O)CN < C/N=C(/O)CCPC < CPCCC1(O)CN1
0, 51, 56, 141

---

CC(=S)N1CC=CC1 < C=CC1CN=C(C)S1 < C=C1SC2CCN1C2
0, 8, 39

---

CC(C)CC(=O)S < CC(C)CC(O)=S < CC(C)/C=C(/O)S < CC(C)/C=C(\O)S
0, 9, 78, 80

---

CC(=O)C(O)(CN)CF < C[C@@H]1ONC[C@]1(O)CF < CCONCC(=O)CF
0, 163, 206

---

C=C1CCC2(N)CCC=C12 < C=C1CC=C(N)/C1=C\CC ≈ C=C1CC[C@@]23CCC[C@@]12N3
0, 30, 30

---

CCNN(C=O)C(O)CO < CCNN(C=O)C(O)OC < CCNNC(O)COC=O < CCNN1[C@@H](O)CO[C@@H]1O < C=C(O)N(NCC)C(O)O < CCNNC(O)OCC=O
0, 28, 34, 46, 66, 95

---

CC/C=N/[C@@H](C)[C@H]1CS1 < C/C=C/S/C=N\CCC < CCCN1CC(=S)C1C < CCCN1[C@@H](C)[C@@H]2S[C@@H]21 < CCCN1C(C)=CC1S < CCCN1C(S)=CC1C < CCCN1[C@@H](C)[C@@H]1C=S < CCCN1[CH-][S+]=CC1C
0, 17, 56, 62, 76, 78, 79, 135

---

CN(CCS)C(=O)CN < CN1CCS[C@@H](N)[C@@H]1O < CN1CCSC1(O)CN < CNCCSC(=O)CN < C[NH+]1C[CH-]SC1(O)CN
0, 24, 25, 34, 289

---

CCC1=C(C)C(C)CC=C1C < CCC1=C(C)CCC(C)=C1C < CCC1=C(C)[C@@H](C)[C@H]2C[C@@]12C < CC[C@@]12C(C)=CC[C@]1(C)[C@H]2C
0, 1, 38, 43

---

CCC1(O[SiH3])CN1C < CCC1CN(C)O[SiH2]1 < CCC1([SiH3])CN(C)O1
0, 23, 244